Calculated reaction energies (gas phase, electronic energies; products apart; closed-shell steps only)

**CN(C)C(N)=C=CN**

| product | reaction energy (eV) | kind |
|---|---|---|
| CN(C)C(=N)/C=C\N | -1.28 ± 0.02 | [1,3] hydrogen shift |
| CN(C)/C(N)=C/C=N | -1.20 ± 0.02 | [1,3] hydrogen shift |
| CN(C)/C(N)=C\C=N | -0.80 ± 0.02 | [1,3] hydrogen shift |
| C[NH+](C)C([NH-])=C=CN | 1.34 ± 0.02 | [1,3] hydrogen shift |

**C=N[C@]1(C)O[C@@]1(C)C#N**

| product | reaction energy (eV) | kind |
|---|---|---|
| CC1=NCOC1(C)C#N | -1.07 ± 0.03 | [1,3] shift of a group |
| C=C(C#N)O/C(C)=N\C | -0.18 ± 0.03 |  |
| C=N/C(C)=[O+]/[C-](C)C#N | 1.48 ± 0.09 | ring opening |
| C=NC(=C)C(C)(O)C#N | -0.22 ± 0.03 |  |
| C=NC(C)(C#N)C(C)=O | -0.73 ± 0.03 |  |
| C=NC(C)(O)C(=C)C#N | -0.40 ± 0.03 |  |
| C=NC(=C)OC(C)=C=N | 1.27 ± 0.03 |  |

**CPC(C)S**

| product | reaction energy (eV) | kind |
|---|---|---|
| C/C=P/C.S | 0.86 ± 0.02 | loss of hydrogen sulfide |
| C=CPC.S | 0.98 ± 0.02 | loss of hydrogen sulfide |
| C=CS.CP | 1.22 ± 0.02 |  |
| CC(C)PS | -0.49 ± 0.02 |  |
| CPCCS | 0.08 ± 0.02 |  |